Calculated reactions (electronic energies, gas phase; closed-shell steps only; from a machine-learned potential)

reactant: C[C@@H]1[CH2:1][C@H:2]1[NH:3][O:4]CO
product: CC([CH2:1][O:4]CO)[CH:2]=[NH:3]
bonds: broken C1–C2, N3–O4; formed C1–O4
barrier: 53 ± 2 kcal/mol

reactant: C[C@@H]1[CH2:1][C@H:2]1[NH:3]OCO
product: CC([CH3:1])/[CH:2]=[N:3]/OCO
bonds: broken C1–C2, N3–H4; formed C1–H4
barrier: 64 ± 1 kcal/mol

reactant: CC(=[C:3]=C(N)[C:2]#[CH:1])[CH3:4]
product: CC([C:3]1=C(N)[C:2]1=[CH2:1])=[CH2:4]
bonds: broken C4–H5; formed C1–H5, C2–C3
barrier: 47 ± 1 kcal/mol

reactant: C#CC(N)=[C:1]=C(C)[CH3:2]
product: C#C/C(N)=[CH:1]\C(C)=[CH2:2]
bonds: broken C2–H3; formed C1–H3
barrier: 64 ± 1 kcal/mol

reactant: C#CC([NH2:1])=[C:2]=C(C)C
product: C#CC(=[NH:1])[CH:2]=C(C)C
bonds: broken N1–H3; formed C2–H3
barrier: 69 ± 1 kcal/mol

reactant: CC(C)=[C:4]=C([C:2]#[CH:1])[NH2:3]
product: CC(C)=[C:4]1C(=[NH:3])[CH:2]=[CH:1]1
bonds: broken N3–H5; formed C1–C4, C2–H5
barrier: 87 ± 2 kcal/mol

reactant: C[C:2](=C=C(N)C#[CH:1])[CH3:3]
product: C[C:2]#CC(N)=C=[CH:1][CH3:3]
bonds: broken C2–C3; formed C1–C3
barrier: 87 ± 1 kcal/mol